NCC(N)=O with 4 partners: lowest calculated barriers found (gas phase, electronic energies; reactants and products apart; closed-shell steps only; ±0.5 kcal/mol)

| partner | products | barrier (kcal/mol) | reaction energy (kcal/mol) |
|---|---|---|---|
| methyl vinyl ether | COC(C)OC(=N)CN | 36.5 | -7.1 |
| hydrogen fluoride | NCC(N)(O)F | 26.4 | 0.7 |
| trimethylamine | CN(C)CC(=O)CN.N | 76.5 | 10.9 |
| water | NCC(N)(O)O | 40.1 | 2.3 |